Calculated barriers (gas phase, electronic energies; relative to separate molecules; closed-shell steps only)

{"reactant": "C=CC=C.CN=[N+]=[N-]", "reactions_kj_mol": [{"product": "C=CC1CN=NN1C", "barrier": 80, "error": 2, "type": "[3+2] cycloaddition"}, {"product": "C=CC1CN(C)N=N1", "barrier": 89, "error": 2, "type": "[3+2] cycloaddition"}, {"product": "C=CC1CN1C.N#N", "barrier": 128, "error": 2}, {"product": "C=CC1CN1/N=N\\C", "barrier": 221, "error": 2, "type": "[2+1] cycloaddition"}, {"product": "CC/C=C/CN=[N+]=[N-]", "barrier": 266, "error": 9}, {"product": "C=C=CC[N+](=[N-])NC", "barrier": 288, "error": 2, "type": "addition"}, {"product": "C=CC(CC)N=[N+]=[N-]", "barrier": 307, "error": 2}]}

{"reactant": "C=C/C=C\\CO.CN=[N+]=[N-]", "reactions_kj_mol": [{"product": "C=C[C@H]1[C@@H](CO)N=NN1C", "barrier": 80, "error": 3, "type": "[3+2] cycloaddition"}, {"product": "C=C[C@H]1N=NN(C)[C@H]1CO", "barrier": 83, "error": 3, "type": "[3+2] cycloaddition"}]}

{"reactant": "C=C/C=C/CO.CN=[N+]=[N-]", "reactions_kj_mol": [{"product": "C=C[C@H]1N=NN(C)[C@@H]1CO", "barrier": 81, "error": 3, "type": "[3+2] cycloaddition"}, {"product": "CN1N=NCC1/C=C/CO", "barrier": 88, "error": 3, "type": "[3+2] cycloaddition"}]}

{"reactant": "C=C/C=C/c1ccc(C)cc1.CN=[N+]=[N-]", "reactions_kj_mol": [{"product": "C=C[C@H]1[C@H](c2ccc(C)cc2)N=NN1C", "barrier": 88, "error": 4, "type": "[3+2] cycloaddition"}, {"product": "Cc1ccc(/C=C/C2CN2C)cc1.N#N", "barrier": 133, "error": 5}]}

{"reactant": "C=C/C=C/N.CN=[N+]=[N-]", "reactions_kj_mol": [{"product": "CN1N=NCC1/C=C/N", "barrier": 83, "error": 3, "type": "[3+2] cycloaddition"}, {"product": "C=C[C@H]1N=NN(C)[C@@H]1N", "barrier": 90, "error": 3, "type": "[3+2] cycloaddition"}, {"product": "C=C[C@H]1[C@H](N)N=NN1C", "barrier": 96, "error": 3, "type": "[3+2] cycloaddition"}, {"product": "CN1CC(/C=C/N)N=N1", "barrier": 96, "error": 3, "type": "[3+2] cycloaddition"}, {"product": "CN1CC1/C=C/N.N#N", "barrier": 138, "error": 3}]}

{"reactant": "C#CC/C=C/C=C.COO", "reactions_kj_mol": [{"product": "C#CC[C@H](O)[C@H](C=C)OC", "barrier": 114, "error": 2}, {"product": "C#CC/C=C/C(CO)OC", "barrier": 119, "error": 2}]}

{"reactant": "C=C/C=C\\Br.COO", "reactions_kj_mol": [{"product": "COOC(C)/C=C\\Br", "barrier": 195, "error": 2, "type": "addition"}, {"product": "C=CCC(Br)OOC", "barrier": 206, "error": 2, "type": "addition"}, {"product": "C/C=C\\C(Br)OOC", "barrier": 223, "error": 3, "type": "addition"}]}

{"reactant": "C=CC=C.COO", "reactions_kj_mol": [{"product": "COC/C=C\\CO", "barrier": 159, "error": 8}]}

{"reactant": "C=CC=C.C=COC", "reactions_kj_mol": [{"product": "COC1CC=CCC1", "barrier": 106, "error": 2, "type": "[4+2] cycloaddition"}, {"product": "C=C=CCC(C)OC", "barrier": 202, "error": 1, "type": "addition"}]}

{"reactant": "C=C/C=C/C(C)C.C=COC", "reactions_kj_mol": [{"product": "CO[C@H]1CC=C[C@H](C(C)C)C1", "barrier": 121, "error": 2, "type": "[4+2] cycloaddition"}, {"product": "C=C[C@H](C=C(C)C)[C@H](C)OC", "barrier": 172, "error": 2, "type": "addition"}]}

{"reactant": "C=C/C=C/C(=C)C.C=COC", "reactions_kj_mol": [{"product": "C=C[C@H]1C=C(C)CC[C@@H]1OC", "barrier": 129, "error": 2, "type": "[4+2] cycloaddition"}]}

{"reactant": "C=C/C=C/CCl.C=COC", "reactions_kj_mol": [{"product": "CO[C@H]1CCC=C[C@H]1CCl", "barrier": 101, "error": 3, "type": "[4+2] cycloaddition"}, {"product": "CO[C@H]1CCC=C[C@@H]1CCl", "barrier": 112, "error": 3, "type": "[4+2] cycloaddition"}, {"product": "C=CC(/C=C\\Cl)CCOC", "barrier": 182, "error": 3, "type": "addition"}, {"product": "C=C=C[C@H](CCl)[C@H](C)OC", "barrier": 221, "error": 3, "type": "addition"}]}